Calculated reaction energies (electronic energies, gas phase; products apart; machine-learned potential, ±0.4 kcal/mol)

Reactions of C1#[N+][N-]CO1
- C=[N+]=[N-].[C-]#[O+]: ΔE -39.2 kcal/mol
- [C-]#[N+]NC=O: ΔE -32.0 kcal/mol